Computed reactions, easiest found (gas phase, electronic energies; products apart; closed-shell steps only; machine-learned potential)

Reactant: CC1CCP1
Product: C=CCCP
Reaction energy: 6.7 ± 0.3 kcal/mol
Barrier: 54.4 ± 2.0 kcal/mol

Reactant: CC1CCP1
Product: C=C.CC=P
Reaction energy: 30.2 ± 0.4 kcal/mol
Barrier: 62.9 ± 2.0 kcal/mol

Reactant: CC1CCP1
Product: C=CC.C=P
Reaction energy: 30.3 ± 0.4 kcal/mol
Barrier: 67.1 ± 2.0 kcal/mol

Reactant: CC1CCP1
Product: C.C1=PCC1
Reaction energy: 20.5 ± 0.3 kcal/mol
Barrier: 91.8 ± 2.0 kcal/mol

Reactant: CC[C@@H](C)[C@](S)([SiH2]C)[C@@H](C)O
Product: CCC(C)/C([SiH2]C)=C(\C)O.S
Reaction energy: 10.9 ± 0.8 kcal/mol
Barrier: 60.5 ± 0.8 kcal/mol

Reactant: CC[C@@H](C)[C@](S)([SiH2]C)[C@@H](C)O
Product: C=C[C@@](S)([SiH2]C)[C@H](C)CC.O
Reaction energy: 12.4 ± 0.8 kcal/mol
Barrier: 72.3 ± 0.8 kcal/mol

Reactant: CCSN(C)C1CC=C1C=S
Product: C=C/C(C=S)=C/N(C)SCC
Reaction energy: -10.2 ± 0.8 kcal/mol
Barrier: 24.2 ± 0.8 kcal/mol

Reactant: CCSN(C)C1CC=C1C=S
Product: C[CH-][S+]1N(C)C2CCC21C=S
Reaction energy: 30.5 ± 0.8 kcal/mol
Barrier: 47.1 ± 0.8 kcal/mol

Reactant: CCSN(C)C1CC=C1C=S
Product: C=[N+](SCC)C1CC/C1=C\[S-]
Reaction energy: 32.2 ± 0.8 kcal/mol
Barrier: 47.2 ± 0.8 kcal/mol

Reactant: CCSN(C)C1CC=C1C=S
Product: C=C.CN(S)C1CC=C1C=S
Reaction energy: 26.9 ± 0.8 kcal/mol
Barrier: 59.6 ± 0.9 kcal/mol

Reactant: CCSN(C)C1CC=C1C=S
Product: CCSN(C)C1C=C/C1=C\S
Reaction energy: 4.0 ± 0.8 kcal/mol
Barrier: 67.8 ± 0.8 kcal/mol

Reactant: CONC/N=N/CF
Product: CONCN/N=C/F
Reaction energy: -3.1 ± 0.6 kcal/mol
Barrier: 62.0 ± 0.6 kcal/mol

Reactant: CONC/N=N/CF
Product: CO.N=C/N=N/CF
Reaction energy: -22.7 ± 0.6 kcal/mol
Barrier: 66.8 ± 0.6 kcal/mol

Reactant: N#C[C@@H]1CC[C@@]1(C[SiH3])CON
Product: N=C=CCC/C(=C\[SiH3])CON
Reaction energy: 25.5 ± 0.8 kcal/mol
Barrier: 55.3 ± 0.8 kcal/mol

Reactant: N#C[C@@H]1CC[C@@]1(C[SiH3])CON
Product: N.N#C[C@@H]1CC[C@]1(C=O)C[SiH3]
Reaction energy: -31.6 ± 0.8 kcal/mol
Barrier: 70.6 ± 0.8 kcal/mol

Reactant: C[C@@H](O)[C@H]1SC[C@]1(C)N
Product: C=C(C)N.CC(O)C=S
Reaction energy: 24.0 ± 0.7 kcal/mol
Barrier: 67.8 ± 2.1 kcal/mol

Reactant: C[C@@H](O)[C@H]1SC[C@]1(C)N
Product: C=C[C@H]1SC[C@]1(C)N.O
Reaction energy: 18.1 ± 0.6 kcal/mol
Barrier: 69.2 ± 0.6 kcal/mol

Reactant: C[C@@H](O)[C@H]1SC[C@]1(C)N
Product: C/C=C1\SCC1(C)N.O
Reaction energy: 12.1 ± 0.6 kcal/mol
Barrier: 75.1 ± 0.6 kcal/mol

Reactant: C[C@@H](O)[C@H]1SC[C@]1(C)N
Product: C=C1CS[C@@H]1[C@@H](C)O.N
Reaction energy: 20.7 ± 0.6 kcal/mol
Barrier: 76.3 ± 0.6 kcal/mol

Reactant: C[C@@H](O)[C@H]1SC[C@]1(C)N
Product: CC1(N)CSC1.CC=O
Reaction energy: 17.9 ± 0.6 kcal/mol
Barrier: 96.9 ± 0.6 kcal/mol